Loss of dimethylamine, calculated barrier and reaction energy (gas phase, no zero-point energy; products apart; closed-shell steps only; ±0.6 kcal/mol)

barrier, reaction energy in kcal/mol
CN(C)C(O)(C#N)CS>>CNC.N#CC(=O)CS  33  +16
CN(C)C(O)(C#N)C[Si](C)(C)C>>CNC.C[Si](C)(C)CC(=O)C#N  35  +12
CN(C)C(O)(C#N)CC1CCC1>>CNC.N#CC(=O)CC1CCC1  36  +15
CN(C)C(C)(O)C#N>>CC(=O)C#N.CNC  36  +16
CN(C)C(O)(C#N)CCC#N>>CNC.N#CCCC(=O)C#N  37  +17
CN(C)C(O)(C#N)CN>>CNC.N#CC(=O)CN  37  +18
CN(C)CC(O)C#N>>C=C(O)C#N.CNC  57  +19
CN(C)C(C)(O)C#N>>C=C(O)C#N.CNC  70  +24
CCC(O)(O)CNC>>CCC(=O)O.CNC  86  +3